Calculated reactions (electronic energies, gas phase; from a machine-learned potential)

reactant: CP(/C=N/O)COC#CO
product: O/N=C/P1CO[C]C(O)C1
barrier: 53.5 ± 2.2 kcal/mol

reactant: CP(/C=N/O)COC#CO
product: CP(C#N)COC#CO.O
barrier: 56.3 ± 0.7 kcal/mol

reactant: CP(/C=N/O)COC#CO
product: CP(/C=[NH+]/[O-])COC#CO
barrier: 56.9 ± 0.7 kcal/mol

reactant: CP(/C=N/O)COC#CO
product: CP(CN=O)COC#CO
barrier: 74.1 ± 0.7 kcal/mol